Lowest calculated barriers found (electronic energies, gas phase; reactants and products apart)

reactant: C=CCP(C)Br.CC1C(O)=C1F
product: C[C@@H]1[C@H](F)[C@@]1(O)C/C=C\P(C)Br
barrier: 100 ± 4 kJ/mol
reaction energy: -226 ± 4 kJ/mol

reactant: C=CCP(C)Br.CC1C(O)=C1F
product: C[C@@H]1[C@H](O)[C@@]1(F)C/C=C/P(C)Br
barrier: 102 ± 4 kJ/mol
reaction energy: -232 ± 4 kJ/mol

reactant: C=C=CC1=C2CCC1(F)NO2
product: C=C=C[C@@]12N[C@]1(F)CCC2=O
barrier: 30 ± 9 kJ/mol
reaction energy: -413 ± 9 kJ/mol

reactant: C=C=CC1=C2CCC1(F)NO2
product: C#C/C=C1\[C@@H]2CC[C@@]1(F)NO2
barrier: 60 ± 9 kJ/mol
reaction energy: -248 ± 9 kJ/mol

reactant: FCC1=C=CN=CO1
product: O=C/N=C\C#CCF
barrier: 56 ± 2 kJ/mol
reaction energy: -72 ± 3 kJ/mol

reactant: FCC1=C=CN=CO1
product: C#CC(=O)CF.C#N
barrier: 117 ± 3 kJ/mol
reaction energy: -26 ± 3 kJ/mol